[1,4] hydrogen shift, calculated (electronic energies, gas phase; closed-shell steps only; from a machine-learned potential)

barrier, reaction energy in kcal/mol
- N/C(O)=C(/N)Cl → N/C([O-])=C(/[NH3+])Cl: 20.9 ± 0.4, 20.1 ± 0.4
- C=C1OC=C(PCS)N1N → Cc1occ(PCS)[n+]1[NH-]: 36.5 ± 0.7, 6.3 ± 0.7
- S=C1NCCC=C1S → [S-]C1=CCC[NH+]=C1S: 39.6 ± 2.1, 27.9 ± 0.6
- C=C=C(SC)C(=C)O → C=C/C(=[S+]\C)C(=C)[O-]: 40.0 ± 0.6, 19.3 ± 2.1
- B[C@H](CC)O[C@H](C)CCl → [BH3-]C(CC)/[O+]=C(\C)CCl: 41.8 ± 0.6, 34.5 ± 0.6
- C=C([O-])c1cccs1 → CC(=O)c1[c-]ccs1: 44.9 ± 0.6, 16.4 ± 0.6
- SN1C=C(Cl)CC1 → [S-][N+]1=CC(Cl)CC1: 50.3 ± 0.5, -5.2 ± 0.5
- CC(C)SC(C)CS → CC(C)[SH+]C(C)C[S-]: 50.9 ± 0.6, 48.1 ± 0.6
- C=C1OP[Si@H](C)[C@@H]1CS → CC1=[O+][P-][Si@H](C)[C@@H]1CS: 57.0 ± 0.6, 22.8 ± 0.6
- CC(O)OC1=CC1 → C/C(O)=[O+]/[C-]1CC1: 65.1 ± 0.4, 34.0 ± 0.3
- C#CN(C=C)CCC → C=C=[N+]([C-]=C)CCC: 66.7 ± 0.6, 42.8 ± 0.6
- CCC(=N)/C(C)=N/C → C=C([N-]C)C(=[NH2+])CC: 86.6 ± 2.1, 32.9 ± 0.6